Loss of formaldehyde, calculated reaction energy and barrier (gas phase, no zero-point energy; products apart, ions in contact; closed-shell steps only; machine-learned potential)

reaction energy, barrier in kcal/mol
CNC(C)C#CSCO → C=O.CNC(C)C=C=S: 5.6 ± 0.6, 32.3 ± 0.6
C/C=C/C(=C=O)CO → C/C=C/C#CO.C=O: 48.6 ± 0.3, 52.3 ± 0.3
COC[O+]1CC1C1CC1 → C=O.C[O+]1CC1C1CC1: 6.9 ± 0.4, 61.9 ± 0.4
C/C=C/C(C)(C)CO → C/C=C/C(C)C.C=O: 21.2 ± 0.3, 97.1 ± 0.3
C[BH2-]O/C(OCCCO)=[O+]\C → C=O.C[BH2-]O/C(OCC)=[O+]\C: 18.2 ± 0.8, 97.5 ± 0.8
CC1(C)CNC1CO → C=O.CC1(C)CNC1: 23.4 ± 0.6, 98.1 ± 0.6
OCCC(=S)C=S → C=C(S)C=S.C=O: 18.4 ± 0.5, 38.0 ± 0.5
C=CN(COCC)C(=O)Br → C=O.CCC/C=N/C(=O)Br: 13.3 ± 0.7, 85.0 ± 0.7
O=C1CC1(S)CO → C=O.OC1=C(S)C1: 40.9 ± 0.5, 51.6 ± 0.5
COC(=C=O)C(N)C#N → C=O.N#CC(N)C#CO: 33.4 ± 0.6, 70.4 ± 0.6
CC[C@@]1(OC)N=C[C@@H]1N(C)C → C=O.CCC1=NCC1N(C)C: 11.5 ± 0.8, 46.7 ± 0.8
C=CN(COCC)C(=O)Br → C=C/N=C(\Br)OCC.C=O: 30.9 ± 0.7, 84.0 ± 0.7
CC1=N[C@@](C)(O)[C@@H]1CO → C=O.CC1=CC(C)(O)N1: 28.3 ± 0.6, 46.6 ± 0.6
C=CC(O)(OC)/C(F)=C/C → C/C=C(O)/C(F)=C/C.C=O: 9.1 ± 0.7, 49.6 ± 0.7
CC(O)NC(C)(C)CO → C=O.CC(C)NC(C)O: 23.4 ± 0.6, 96.8 ± 0.6